[R]COCOC with silane: calculated barriers for 7 substituents R (gas phase, no zero-point energy; reactants and products apart; closed-shell steps only; lowest routes found; ±0.03 eV)

R = methylsulfonyl: COCOCS(C)(=O)=O.[SiH4] → COCS(C)(=O)=O.CO[SiH3]

barrier, reaction energy (eV)
R = isopropyl, 2.61, -1.36
R = H, 2.74, -1.25
R = vinyl, 2.81, -1.24
R = chloromethyl, 2.91, -1.26
R = hydroxymethyl, 3.00, -1.26
R = difluoromethyl, 3.04, -1.31
R = methylsulfonyl, 3.19, -1.25